Calculated reactions (electronic energies, gas phase; relative to the pair in contact; from a machine-learned potential, ±0.6 kcal/mol)

# C[O-].c1ccc(Oc2ccccc2)cc1

| product | barrier (kcal/mol) | kind |
|---|---|---|
| CO.[c-]1ccccc1Oc1ccccc1 | 7 | hydrogen transfer between molecules |